Easiest computed reactions found for CC#CC(C)=O, by partner (gas phase, electronic energies; relative to separate molecules; ±2 kJ/mol)

- hydrogen bromide → CC(O)=C=C(C)Br (barrier 56 kJ/mol, reaction energy -36 kJ/mol)
- hydrogen chloride → CC(O)=C=C(C)Cl (barrier 79 kJ/mol, reaction energy -27 kJ/mol)
- 1,3-butadiene → CC(=O)C1=C(C)CC=CC1 (barrier 93 kJ/mol, reaction energy -241 kJ/mol)
- hydrogen cyanide → C=C=C(C=N)C(C)=O (barrier 116 kJ/mol, reaction energy -51 kJ/mol)
- hydrogen sulfide → CC(O)=C=C(C)S (barrier 127 kJ/mol, reaction energy -42 kJ/mol)
- silane → CC=C=C(C)O[SiH3] (barrier 134 kJ/mol, reaction energy -164 kJ/mol)
- ethanol → CCOC(C)=C=C(C)O (barrier 141 kJ/mol, reaction energy -45 kJ/mol)